Calculated barriers (gas phase, no zero-point energy)

FCC/C(=C1\CC1=[CH2:1])[CH3:2] → FCCC(C1=C([CH3:1])C1)=[CH2:2] ([1,5] hydrogen shift): broken C2–H3; formed C1–H3; barrier 1.99 ± 0.03 eV

C=[C:1]1/C(=C(\C)[CH2:3]CF)[CH2:2]1 → C=[C:1]=C(/C(C)=[CH:3]\CF)[CH3:2] (rearrangement): broken C1–C2, C3–H4; formed C2–H4; barrier 2.59 ± 0.09 eV

C/C(=C1/CC1=[CH2:1])[CH2:2]CF → C/C(C1=C([CH3:1])C1)=[CH:2]/CF ([1,5] hydrogen shift): broken C2–H3; formed C1–H3; barrier 2.90 ± 0.03 eV

C/[C:2](C[CH2:3]F)=C1/CC1=[CH2:1] → C[C@@:2]1(C2=C([CH3:1])C2)C[C@H:3]1F (rearrangement): broken C3–H4; formed C1–H4, C2–C3; barrier 3.24 ± 0.03 eV